Lowest calculated barriers found (electronic energies, gas phase; relative to separate molecules; from a machine-learned potential)

# C=C1OC1(C)Cl.COCC1C=C1
* COC[C@H]1[C@@H]2CC(=O)[C@@](C)(Cl)[C@H]12, activation energy 34.9 ± 2.2 kcal/mol, reaction energy -103.0 ± 0.8 kcal/mol

# CN1[C]N2SN2C1.N=C(Br)C=S
* CN1CN2SN2[C@H]1S[C@H](Br)C#N, activation energy 8.0 ± 0.9 kcal/mol, reaction energy -52.1 ± 0.9 kcal/mol